Lowest calculated barriers found (gas phase, electronic energies; products apart, ions in contact; closed-shell steps only)

reaction, barrier, reaction energy (kcal/mol)
CCC#C/C(F)=C\O>>CCC=C=C(F)C=O  39.7 ± 0.6  -5.1 ± 0.6
CCC#C/C(F)=C\O>>CC=C=C=C(F)CO  77.2 ± 0.6  12.6 ± 0.6
CCC#C/C(F)=C\O>>CC=C=C=C=CO.F  82.0 ± 0.6  28.8 ± 0.6
CC1C=C(Br)NC1>>C[C@H]1C[C@@H]1C(=N)Br  69.9 ± 2.1  6.0 ± 0.5
CC1C=C(Br)NC1>>BrC1=NCC=C1.C  77.6 ± 0.5  8.5 ± 0.5
C=N/C(=C/C)C(C)=S>>C=C/C(N=C)=C(/C)S  25.9 ± 0.6  2.5 ± 0.6
C=N/C(=C/C)C(C)=S>>C=NC1=C(C)SC1C  31.3 ± 0.6  -3.8 ± 0.6
C=N/C(=C/C)C(C)=S>>CC(=S)C1=NCC1C  33.5 ± 0.6  -1.8 ± 0.6
C=N/C(=C/C)C(C)=S>>C=C1SCN/C1=C/C  46.6 ± 0.6  -10.8 ± 0.6
C=N/C(=C/C)C(C)=S>>C#N.CC=C=C(C)S  50.8 ± 0.6  18.9 ± 0.6
C=N/C(=C/C)C(C)=S>>C=N/C(=C/C)C(=C)S  58.0 ± 0.6  5.2 ± 0.6
BCC1(F)CC1>>BCCC(=C)F  14.9 ± 0.4  -8.3 ± 0.4
BCC1(F)CC1>>BF.C=C1CC1  18.7 ± 0.4  -7.8 ± 0.4
BCC1(F)CC1>>BC=C1CC1.F  57.3 ± 0.4  18.2 ± 0.4
CN1CN(Cl)C(C)(OBr)C1>>C[N+]1=CC(C)(O)N(Cl)C1.[Br-]  41.1 ± 0.7  -13.4 ± 0.7
CN1CN(Cl)C(C)(OBr)C1>>CN1C[C@](C)(OBr)N[C@H]1Cl  45.1 ± 0.7  -38.4 ± 0.7
CN1CN(Cl)C(C)(OBr)C1>>CN1C=NC(C)(OBr)C1.Cl  55.4 ± 2.1  -25.8 ± 0.7
CC1CC=C(N)S1>>C[C@H]1C[C@H]1C(N)=S  59.1 ± 2.1  8.3 ± 0.5
CC1CC=C(N)S1>>CC/C=C\C(N)=S  63.9 ± 0.5  4.0 ± 0.5
CC1CC=C(N)S1>>C/C=C/CC(N)=S  67.9 ± 0.6  2.2 ± 0.5
CC1CC=C(N)S1>>C=CCCC(N)=S  68.0 ± 0.5  4.9 ± 0.5
CC1CC=C(N)S1>>CC(S)CC=C=N  72.2 ± 0.5  25.0 ± 0.5
CC1CC=C(N)S1>>CC1CC=C([NH-])[SH+]1  73.1 ± 0.5  59.1 ± 0.5
CC1CC=C(N)S1>>C=CC/C=C(/N)S  74.3 ± 0.6  21.4 ± 0.5
CC[C@]1(C(C)C)CC[C@H]1C>>C=C(CC)C(C)C.C=CC  64.4 ± 2.0  18.3 ± 0.4
CC[C@]1(C(C)C)CC[C@H]1C>>C/C=C(/CC)C(C)C.C=C  71.2 ± 2.1  21.4 ± 0.4
C=C(C)C(F)(C[SiH3])S[SiH3]>>C=C(C)C(=C)S[SiH3].F[SiH3]  28.1 ± 0.6  -21.6 ± 0.6
C=C(C)C(F)(C[SiH3])S[SiH3]>>CC(C)=C(F)C[SiH3].[SiH2]=S  32.4 ± 0.6  12.4 ± 0.6
C=C(C)C(F)(C[SiH3])S[SiH3]>>C=C(C)/C(F)=C/[SiH3].[SiH3]S  50.4 ± 0.6  14.0 ± 0.6
C=C(C)C(F)(C[SiH3])S[SiH3]>>C=C(C)/C(=C/[SiH3])S[SiH3].F  51.7 ± 0.6  7.6 ± 0.7
C=C(C)C(F)(C[SiH3])S[SiH3]>>C=C(C)/C(=C\[SiH3])S[SiH3].F  54.7 ± 0.6  8.8 ± 0.7
C=C(C)C(F)(C[SiH3])S[SiH3]>>C/C(CS[SiH3])=C(\F)C[SiH3]  56.8 ± 2.1  -3.3 ± 0.6
C=C(C)C(F)(C[SiH3])S[SiH3]>>C[C@H]1C[SiH2]C[C@@]1(F)S[SiH3]  58.2 ± 0.6  -25.6 ± 0.6
CCC1C[NH+]1C(C)=O>>CCC1C/[N+]1=C(\C)O  42.2 ± 0.6  3.0 ± 0.6
CC(C)=CSCN>>C=N.CC(C)C=S  41.9 ± 0.5  25.0 ± 0.5
N#CC#C[C@H]1CC[C@H]1P>>N#CC=C=CCCC=P  32.6 ± 0.6  -3.5 ± 0.6
N#CC#C[C@H]1CC[C@H]1P>>C=C.N#CC#C/C=C\P  65.2 ± 2.1  20.6 ± 0.6
N#CC#C[C@H]1CC[C@H]1P>>CCC(C#CC#N)C=P  78.5 ± 0.6  -3.9 ± 0.6
C=C(OC)[C@]1(C)C(=O)C[C@@H]1O>>CO/C(C)=C(\C)C(=O)CC=O  30.8 ± 0.4  -9.3 ± 0.5
C=C(OC)[C@]1(C)C(=O)C[C@@H]1O>>CO/C(C)=C(/C)C(=O)CC=O  33.0 ± 0.4  -8.8 ± 0.5
C=C(OC)[C@]1(C)C(=O)C[C@@H]1O>>CO/C(C)=C(\C)C(O)C=C=O  55.7 ± 0.5  7.8 ± 0.5
C=C(OC)[C@]1(C)C(=O)C[C@@H]1O>>C=C(OC)C(C)(C=O)C(C)=O  80.8 ± 0.5  -10.1 ± 0.4
C=C(OC)[C@]1(C)C(=O)C[C@@H]1O>>C=C(OC)/C(C)=C(\O)CC=O  83.7 ± 0.5  -4.9 ± 0.5